Isomers by computed energy, eV (gas phase, electronic energies; best shapes found; machine-learned potential, ±0.03 eV)

isomer,energy
C/N=C/C(=O)C(N)(N)CO,0.00
C=NCC(=O)C(N)(N)CO,0.15
CN1CC(=O)C(N)(N)CO1,1.10
CN1C=C(O)C(N)(N)CO1,1.47
C=NOCC(N)(N)C(=C)O,1.82

isomer,energy
CC(=O)SC(C)CC=O,0.00
C[C@H]1S[C@]2(C)OC[C@H]1O2,0.22
C[C@H]1SC[C@@H]2OC[C@H]1O2,0.33
C=C1O[C@H](CO)[C@@H](C)S1,0.68
C=C1OC[C@@H](O)[C@@H](C)S1,0.79
C=C1OC[C@H]([C@@H](C)S)O1,0.90
C=C[C@H]1CO[C@@](C)(S)O1,0.98